Easiest reactions found, calculated (gas phase, no zero-point energy; relative to separate molecules; machine-learned potential)

{"reactant": "CCOc1ncon1.OC1=NNCC1", "reactions_kcal_mol": [{"product": "CCOC1(N2NCCC2=O)N=CON1", "reaction_energy": -2.2, "barrier": 23.0, "error": 1.0, "type": "addition"}, {"product": "CCOC1(OC2=NNCC2)[N-]OC=[NH+]1", "reaction_energy": 35.9, "barrier": 49.5, "error": 1.0, "type": "addition"}]}


{"reactant": "CC(C)CN1C[SiH]1C", "reactions_kcal_mol": [{"product": "C=[N+](CC(C)C)[SiH-]C", "reaction_energy": 18.9, "barrier": 43.3, "error": 0.6, "type": "ring opening"}, {"product": "CC(C)C[NH+]1C[Si-]1C", "reaction_energy": 11.4, "barrier": 46.9, "error": 0.6, "type": "[1,2] hydrogen shift"}, {"product": "C=[SiH]CNCC(C)C", "reaction_energy": 25.2, "barrier": 56.1, "error": 0.6}, {"product": "C[SiH2]C/N=C/C(C)C", "reaction_energy": -6.8, "barrier": 57.0, "error": 0.6}, {"product": "C[SiH]1CNCC1(C)C", "reaction_energy": -17.9, "barrier": 84.1, "error": 0.7}]}


{"reactant": "CC1=C(O)C(=N)C=N1", "reactions_kcal_mol": [{"product": "CC1=NC=C(N)C1=O", "reaction_energy": -6.2, "barrier": 29.0, "error": 2.1, "type": "[1,7] hydrogen shift"}, {"product": "CC1=NC2NC2=C1O", "reaction_energy": 58.7, "barrier": 60.5, "error": 0.6, "type": "ring closure (ring of 3)"}, {"product": "CC1N=CC(=N)C1=O", "reaction_energy": -7.1, "barrier": 68.9, "error": 0.6}, {"product": "CC1=C(O)C(N)=C=N1", "reaction_energy": 61.9, "barrier": 83.4, "error": 2.1, "type": "[1,3] hydrogen shift"}, {"product": "CC1=NCC(=N)C1=O", "reaction_energy": -10.4, "barrier": 92.2, "error": 0.6, "type": "[1,5] hydrogen shift"}, {"product": "C=N/C(C)=C(/O)C#N", "reaction_energy": 6.7, "barrier": 97.7, "error": 0.6}]}